Computed reactions and their energies (electronic energies, gas phase; products apart; closed-shell steps only; ±0.5 kcal/mol)

Reactions of CCC1(C)OCCO1

| product | reaction energy (kcal/mol) |
|---|---|
| C=C(CC)OCCO | 14 |
| C/C=C(\C)OCCO | 14 |
| C/C=C(/C)OCCO | 16 |
| C=COC(C)(O)CC | 6 |
| CC=O.CCC(C)=O | 6 |
| CC1(C)COCCO1 | 5 |
| C=C1OCCO1.CC | 24 |
| C=C(C)OCCOC | 25 |


Reactions of C1C[C@H]2[C@@H]1[C@@H]1C[O+]21

| product | reaction energy (kcal/mol) |
|---|---|
| C=CC1C=[O+]CC1 | -39 |


Reactions of NC1CP1N

| product | reaction energy (kcal/mol) |
|---|---|
| N=CCPN | -4 |
| C=P(N)=CN | 36 |
| N=PCCN | 2 |
| N.NC1C=P1 | 37 |
| N.NP1C=C1 | 26 |


Reactions of CS[C@H]1O[C@@H]2CCC(=N2)C1=O

| product | reaction energy (kcal/mol) |
|---|---|
| CSC=O.O=C=C1CCC=N1 | -28 |